Isomers, calculated energies in kcal/mol (electronic energies, gas phase; best shapes found; machine-learned potential)

C[C@H]1SC=C[C@]1(C)F < C=C1S[C@H](C)[C@@]1(C)F < C#C[C@](C)(F)[C@@H](C)S
0.0, 13.7 ± 0.6, 35.6 ± 0.6

---

CC(=O)CC/C(N)=N/CBr < CC(=O)CC/C(N)=N\CBr < C=C(C)ON(CBr)C(=C)N
0.0, 1.4 ± 0.7, 63.8 ± 0.7

---

C=C1C(C)=NN=C(C)C1(C)O < C=C=C(C)N/N=C(/C)C(C)=O < C=C(C)/C(C)=N\N=C=C(C)O < C=C=C(C)/N=N\C(C)=C(\C)O < C=C=C=N/N=C(/C)C(C)(C)O
0.0, 21.7 ± 0.8, 36.2 ± 0.8, 42.6 ± 0.8, 44.2 ± 0.8

---

CC(C=O)CC=O < O=C[C@@H]1C[C@H](O)C1 < O[C@H]1O[C@@H]2C[C@H]1C2 < OC=C1CC(O)C1
0.0, 13.9 ± 0.3, 18.1 ± 0.3, 23.8 ± 0.3